Calculated relative energies of isomers, kcal/mol (gas phase, no zero-point energy; best shapes found; ±0.6 kcal/mol)

| isomer | energy |
|---|---|
| NC/[NH+]=C/Cc1ccccc1 | 0.0 |
| NC[N+]1=CC[C@H]2C=CC=C[C@@H]21 | 26.1 |
| NC/N=C/CC1=CCC=C[CH+]1 | 48.1 |
| C1=C[C@@]23C=C[C@@H]1[NH2+]CN[C@H]2C3 | 57.2 |

| isomer | energy |
|---|---|
| CC1=NCCC(C)=C1S | 0.0 |
| C=C1CCNC(C)=C1S | 2.0 |
| CC1=CCNC(C)=C1S | 3.0 |
| C=C1NCCC(C)=C1S | 4.4 |
| CC1=[NH+]CCC(C)=C1[S-] | 12.4 |
| C=NC(=C)C(S)C(=C)C | 30.0 |
| C=C1[NH2+]CC=C(C)[C-]1S | 47.4 |